Calculated reactions, lowest barriers found (electronic energies, gas phase; products apart; ±3 kJ/mol)

reaction, reaction energy, barrier (kJ/mol)
C/N=C(/C)C(O)(Cl)SS>>C/[NH+]=C(/C)C(O)(Cl)S[S-]  34  106
C/N=C(/C)C(O)(Cl)SS>>C/N=C(/C)C(=O)SS.Cl  6  129
C/N=C(/C)C(O)(Cl)SS>>C/N=C(/C)C(=O)Cl.SS  28  178
C=C(C)[C@@](C)(F)[Si@@H](O)S>>CC(C)=C(C)F.O[SiH]=S  63  98
C=C(C)[C@@](C)(F)[Si@@H](O)S>>C=C(C)[C@@H](C)[Si@@](O)(F)S  -242  120
C=C(C)[C@@](C)(F)[Si@@H](O)S>>C=C(C)C(C)F.O[SiH]=S  72  222
C=C(C)[C@@](C)(F)[Si@@H](O)S>>C[C@H]1CS[Si@H](O)[C@]1(C)F  -64  250